Calculated reactions (electronic energies, gas phase; closed-shell steps only; from a machine-learned potential)

reaction, barrier (kcal/mol)
OC/C=C/C1CC1>>OCC1C=CCC1,54.4 ± 2.0
OC/C=C/C1CC1>>C=C/C=C\CCO,60.7 ± 0.3
OC/C=C/C1CC1>>C=CC/C=C/CO,62.6 ± 2.0
OC/C=C/C1CC1>>CCC=C=CCO,64.0 ± 2.0
OC/C=C/C1CC1>>C=CC(O)C1CC1,66.9 ± 0.4
OC/C=C/C1CC1>>C1CC1CC1CO1,71.8 ± 0.3
OC/C=C/C1CC1>>C=CC1CC1.C=O,75.3 ± 2.0
OC/C=C/C1CC1>>C=C=CC1CC1.O,81.0 ± 0.3
OC/C=C/C1CC1>>CC/C=C/C=C/O,84.1 ± 0.3
OC/C=C/C1CC1>>C=CC=C1CC1.O,90.4 ± 0.3
CC1=NC2N=C12>>C#[N+][C-](C)C#N,16.3 ± 2.0
CC1=NC2N=C12>>C=C1C=NC=N1,36.4 ± 0.5
COC(=O)/C=C/C=C\N>>COC(=O)C/C=C\C=N,29.7 ± 0.6
O=C(O)/C=C(/C1CC1)C(F)(F)F>>C=C(C1CC1)C(F)(F)F.O=C=O,68.2 ± 0.8
O=C(O)/C=C(/C1CC1)C(F)(F)F>>O=C1O[C@@H]1[C@@H](C1CC1)C(F)(F)F,74.2 ± 0.8
O=C(O)/C=C(/C1CC1)C(F)(F)F>>O=C1[C@@H](O)[C@@]1(C1CC1)C(F)(F)F,82.8 ± 0.8